Calculated reactions, lowest barriers found (gas phase, no zero-point energy; ±0.4 kcal/mol)

CN1C=C=NC1
1. C=[N+](C)[CH-]C#N; activation energy 16.1 kcal/mol, ΔE -34.7 kcal/mol  (ring opening)
2. Cn1c[c-][nH+]c1; activation energy 30.9 kcal/mol, ΔE -33.8 kcal/mol  ([1,2] hydrogen shift)
3. CN1[C]C=NC1; activation energy 62.5 kcal/mol, ΔE -28.4 kcal/mol  ([1,2] hydrogen shift)